Calculated start, saddle point and product (gas phase, electronic energies; ±0.5 kcal/mol)

CCC(O)NPC → CCC=O.CPN

Reactant (Å):
C -1.24 1.87 -1.40
C 0.16 1.45 -0.99
C 0.27 -0.01 -0.58
O 0.00 -0.77 -1.75
N -0.62 -0.33 0.51
P -0.43 -1.73 1.47
C 1.09 -1.34 2.41
H -1.23 2.89 -1.79
H -1.93 1.85 -0.56
H -1.63 1.21 -2.18
H 0.51 2.05 -0.15
H 0.86 1.61 -1.82
H 1.28 -0.22 -0.24
H 0.09 -1.70 -1.53
H -1.59 -0.15 0.28
H 0.19 -2.62 0.54
H 1.89 -0.94 1.79
H 0.84 -0.61 3.18
H 1.44 -2.25 2.88

Transition state (Å), 45.3 kcal/mol above it:
C -1.06 1.77 -1.53
C 0.26 1.30 -0.95
C 0.36 -0.21 -0.82
O -0.06 -0.94 -1.87
N -0.72 -0.75 0.20
P -0.33 -1.90 1.48
C 0.97 -1.02 2.42
H -1.05 2.84 -1.74
H -1.90 1.59 -0.86
H -1.26 1.23 -2.46
H 0.47 1.78 0.01
H 1.07 1.59 -1.63
H 1.34 -0.50 -0.41
H -0.97 -1.24 -0.84
H -1.39 -0.05 0.50
H 0.52 -2.66 0.65
H 1.75 -0.59 1.79
H 0.51 -0.23 3.02
H 1.42 -1.74 3.10

Product (Å), at 7.5 kcal/mol:
C -0.24 1.88 -1.07
C 1.21 1.47 -1.13
C 1.43 0.01 -1.41
O 0.55 -0.81 -1.51
N -1.93 -0.97 0.38
P -1.48 -1.88 1.74
C 0.10 -1.06 2.17
H -0.33 2.95 -0.89
H -0.77 1.35 -0.29
H -0.74 1.66 -2.02
H 1.73 1.68 -0.19
H 1.77 2.02 -1.89
H 2.48 -0.30 -1.52
H -1.33 -1.00 -0.44
H -2.90 -1.04 0.14
H -0.87 -3.03 1.17
H 0.76 -0.96 1.31
H -0.11 -0.07 2.57
H 0.61 -1.64 2.94

Changing bonds at start, saddle and product (Å; atoms numbered as listed): C3–N5 1.44, 1.59, 3.93; O4–H14 0.96, 1.41, 2.17; N5–H14 2.55, 1.18, 1.01


OC1=C(Cl)CC(O)C1 → C=C(O)C(Cl)CC=O

Reactant (Å):
O -0.89 -0.73 -2.26
C -0.33 -0.45 -1.06
C -0.28 -1.29 -0.02
Cl -0.92 -2.88 -0.01
C 0.49 -0.72 1.13
C 0.52 0.78 0.77
O -0.55 1.47 1.39
C 0.39 0.83 -0.76
H -0.84 0.05 -2.82
H 0.01 -0.87 2.09
H 1.49 -1.14 1.18
H 1.42 1.28 1.13
H -1.37 1.01 1.17
H -0.15 1.72 -1.07
H 1.37 0.84 -1.25

Transition state (Å), 63.6 kcal/mol above it:
O -1.25 -0.61 -1.90
C -0.38 -0.35 -0.95
C -0.51 -0.96 0.33
Cl -1.16 -2.57 0.48
C 0.65 -0.45 1.19
C 0.37 1.05 0.86
O -0.81 1.39 1.29
C 0.47 0.81 -0.87
H -1.12 0.00 -2.63
H 0.46 -0.65 2.24
H 1.62 -0.82 0.88
H 1.18 1.76 1.03
H -1.24 -0.09 0.74
H 0.19 1.64 -1.52
H 1.52 0.56 -0.95

Product (Å), at 8.5 kcal/mol:
O -1.71 -0.31 -1.68
C -0.51 -0.15 -1.06
C -0.57 -0.69 0.33
Cl -0.61 -2.49 0.24
C 0.55 -0.28 1.25
C 0.49 1.17 1.65
O -0.46 1.89 1.44
C 0.56 0.42 -1.62
H -1.64 0.01 -2.58
H 0.51 -0.87 2.17
H 1.53 -0.50 0.81
H 1.38 1.55 2.19
H -1.53 -0.41 0.76
H 0.52 0.81 -2.63
H 1.49 0.52 -1.08

Bond lengths, start to saddle to product (Å; atoms in order): C6–C8 1.54, 1.75, 3.35; O7–H13 0.96, 1.64, 2.62; C3–H13 2.81, 1.21, 1.09